Calculated reactions, lowest barriers found (gas phase, electronic energies; reactants and products apart; closed-shell steps only; from a machine-learned potential)

reactant: COC1=CCNN1Cl
product: COc1cc[nH]n1.Cl
barrier: 4.7 ± 0.6 kcal/mol
reaction energy: -42.8 ± 0.6 kcal/mol

reactant: CC/C(C)=C(/S)C(C)(P)CN
product: C/C=C(C)/C(S)=C(\C)CN.P
barrier: 56.5 ± 2.1 kcal/mol
reaction energy: 16.2 ± 0.8 kcal/mol

reactant: C[SiH](F)Br.O=C1CS1
product: C[SiH](F)SCC(=O)Br
barrier: 19.1 ± 0.6 kcal/mol
reaction energy: -16.6 ± 0.6 kcal/mol

reactant: C[SiH](F)Br.O=C1CS1
product: C[Si@H](F)O[C@]1(Br)CS1
barrier: 29.9 ± 0.6 kcal/mol
reaction energy: -10.5 ± 0.6 kcal/mol

reactant: C[SiH](F)Br.O=C1CS1
product: C[Si@](F)(Br)O[C@@H]1CS1
barrier: 30.4 ± 0.6 kcal/mol
reaction energy: -49.4 ± 0.6 kcal/mol

reactant: C[C@H]1C=C[C@H](S)C1
product: CC1=CC=CC1.S
barrier: 47.1 ± 0.5 kcal/mol
reaction energy: 15.1 ± 0.5 kcal/mol

reactant: C[C@H]1C=C[C@H](S)C1
product: CC(C)/C=C\C=S
barrier: 78.4 ± 0.5 kcal/mol
reaction energy: 11.9 ± 0.5 kcal/mol

reactant: CS[C@H](O)[C@@H]1N[C@]1(C)F
product: CS.C[C@]1(F)N[C@H]1C=O
barrier: 49.8 ± 0.6 kcal/mol
reaction energy: 15.3 ± 0.6 kcal/mol

reactant: CS[C@H](O)[C@@H]1N[C@]1(C)F
product: CSC(O)C/N=C(\C)F
barrier: 63.6 ± 0.7 kcal/mol
reaction energy: -14.4 ± 0.7 kcal/mol

reactant: C=C=C=O
product: C#CC=O
barrier: 85.6 ± 0.2 kcal/mol
reaction energy: 1.1 ± 0.2 kcal/mol

reactant: C=C=C=O
product: OC1=C=C1
barrier: 106.1 ± 0.2 kcal/mol
reaction energy: 38.9 ± 0.2 kcal/mol